[R]C=CO with acetic acid (addition): computed barriers for 5 substituents R (electronic energies, gas phase; relative to separate molecules; lowest routes found)

R = cyano: CC(=O)O.N#C/C=C/O → CC(=O)OC(O)CC#N

barrier, kJ/mol
C=CO.CC(=O)O → CC(=O)OC(C)O: 107 ± 1
CC(=O)O.CP(C)/C=C/O → CC(=O)OC(O)CP(C)C: 114 ± 3
CC(=O)O.N#C/C=C/O → CC(=O)OC(O)CC#N: 121 ± 3
CC(=O)O.O=C/C=C/O → CC(=O)OC(O)CC=O: 123 ± 2
CC(=O)O.CN(C)/C=C/O → CC(=O)OC(O)CN(C)C: 134 ± 3